Calculated reactions, lowest barriers found (gas phase, no zero-point energy; relative to the pair in contact; products in contact; machine-learned potential, ±0.3 kcal/mol)

C1NO1.[Br-]

| product | reaction energy (kcal/mol) | barrier (kcal/mol) | kind |
|---|---|---|---|
| C=N.[O-]Br | 23.7 | 35.9 |  |